Computed reactions and their energies (gas phase, electronic energies; products apart; ±0.4 kcal/mol)

**C=COC(C=C)C(C)(C)C**
1. CC(C)(C)/C=C/CCC=O; reaction energy -16.6 kcal/mol
2. C/C=C/C(C)(C)C.C=C=O; reaction energy 3.9 kcal/mol
3. C/C=C\C(C)(C)C.C=C=O; reaction energy 8.0 kcal/mol
4. C=C(C)C.C=CO/C=C/C; reaction energy 22.3 kcal/mol
5. CC(C)(C)C1=CCCCO1; reaction energy -24.5 kcal/mol
6. C=C=CC(C)(C)C.C=CO; reaction energy 25.9 kcal/mol
7. C=C1O[C@@H](C(C)(C)C)[C@@H]1C; reaction energy -7.6 kcal/mol
8. C=C1[C@@H](C)O[C@@H]1C(C)(C)C; reaction energy -2.1 kcal/mol
9. C=CO[C@@H]1[C@@H](C)CC1(C)C; reaction energy -1.5 kcal/mol
10. C=COC1CCCC1(C)C; reaction energy -17.1 kcal/mol